Computed reactions, easiest found (gas phase, no zero-point energy; products apart)

reactant: C=C/C=C(/C)C#CC
product: CC1=C=C(C)CC=C1
barrier: 39.2 ± 0.4 kcal/mol
reaction energy: 13.1 ± 0.3 kcal/mol

reactant: C=C/C=C(/C)C#CC
product: CC1=C=C(C)[C@@H]2C[C@H]12
barrier: 65.0 ± 2.0 kcal/mol
reaction energy: 44.9 ± 2.0 kcal/mol

reactant: C=C/C=C(/C)C#CC
product: C=C=C=C(C)CC=C
barrier: 76.4 ± 0.3 kcal/mol
reaction energy: 17.4 ± 0.3 kcal/mol

reactant: C=CC1(C(=S)OC)C=C1
product: COC(=S)C1=CCC=C1
barrier: 32.6 ± 2.1 kcal/mol
reaction energy: -55.7 ± 0.6 kcal/mol

reactant: COC=C=CC(C)N
product: C=[O+][CH-]/C=C/C(C)N
barrier: 45.6 ± 0.6 kcal/mol
reaction energy: 29.0 ± 2.1 kcal/mol

reactant: COC=C=CC(C)N
product: C#CCC(C)N.C=O
barrier: 52.8 ± 0.6 kcal/mol
reaction energy: 10.5 ± 0.6 kcal/mol

reactant: COC=C=CC(C)N
product: C#C/C=C(\C)N.CO
barrier: 73.0 ± 0.6 kcal/mol
reaction energy: 7.8 ± 0.6 kcal/mol

reactant: COC=C=CC(C)N
product: C=CC=C=COC.N
barrier: 74.8 ± 0.6 kcal/mol
reaction energy: 13.9 ± 0.6 kcal/mol

reactant: CC(=O)CC1C[CH+]CCC1
product: CC1=[O+][C@@H]2CCCC[C@H]2C1
barrier: 3.3 ± 0.4 kcal/mol
reaction energy: -36.4 ± 0.4 kcal/mol

reactant: CC(=O)CC1C[CH+]CCC1
product: CC(=O)C[C+]1CCCCC1
barrier: 7.1 ± 0.4 kcal/mol
reaction energy: -12.5 ± 0.4 kcal/mol

reactant: CC(=O)CC1C[CH+]CCC1
product: CC(=[OH+])CC1=CCCCC1
barrier: 26.0 ± 0.4 kcal/mol
reaction energy: -23.9 ± 0.4 kcal/mol